Calculated reaction energies (gas phase, electronic energies; products apart; ±3 kJ/mol)

reactant: CC/C(CF)=C(/S)CS
product: C=C(CC)C(=S)CS.F
reaction energy: 28 kJ/mol

reactant: CC/C(CF)=C(/S)CS
product: CCC(CF)C(=S)CS
reaction energy: -9 kJ/mol

reactant: CC/C(CF)=C(/S)CS
product: CC[C@@H](CF)[C@@]1(S)CS1
reaction energy: -4 kJ/mol

reactant: CC/C(CF)=C(/S)CS
product: C=C(S)/C(=C/C)CF.S
reaction energy: 82 kJ/mol